[R]C=CCCl with methylborane (addition): computed barriers for 7 substituents R (gas phase, no zero-point energy; relative to separate molecules; lowest routes found; ±0.6 kcal/mol)

R = hydroxymethyl: BC.OC/C=C/CCl → CBC(CO)CCCl

| R | barrier (kcal/mol) | reaction energy (kcal/mol) |
|---|---|---|
| cyclobutyl | -4.9 | -31.3 |
| vinyl | -2.7 | -29.5 |
| H | -5.0 | -35.4 |
| hydroxymethyl | -2.0 | -32.6 |
| carboxy | -2.9 | -37.3 |
| tert-butyl | -1.3 | -30.8 |
| methyl | -4.4 | -31.1 |